Calculated relative energies of isomers, kcal/mol (electronic energies, gas phase; best shapes found; machine-learned potential, ±0.6 kcal/mol)

| isomer | energy |
|---|---|
| C=C(C)CNN(S)CC#N | 0.0 |
| CC1(C)CN1N(S)CC#N | 5.9 |
| CC1(C)C[NH+]1N([S-])CC#N | 25.8 |

| isomer | energy |
|---|---|
| C=C(C=O)C(C)(C)F | 0.0 |
| C=C[C@@H]1C[C@@](C)(F)O1 | 14.0 |
| C=C=COC(C)(C)F | 29.5 |
| C=C(F)[CH-][O+]=C(C)C | 61.5 |

| isomer | energy |
|---|---|
| CC(C)C1=CNCS1 | 0.0 |
| C=NCC(=S)C(C)C | 14.8 |
| C=[NH+]/C=C(\[S-])C(C)C | 17.5 |
| CC(C)C1[C]NCS1 | 26.2 |
| CC(C)C1[CH-][NH+]=CS1 | 29.8 |

| isomer | energy |
|---|---|
| CC1=C(CP)N(N)CC1 | 0.0 |
| C[C@@H]1CCN(N)[C@]12CP2 | 4.2 |
| CC12CC[NH+](N)[C-]1CP2 | 56.6 |

| isomer | energy |
|---|---|
| CCC1=C(O)C(C)NC1 | 0.0 |
| C=C/C(O)=C(/CC)CN | 12.3 |
| CCNCC(=C=O)CC | 13.0 |
| C/C=N\C/C(=C/O)CC | 15.9 |

| isomer | energy |
|---|---|
| O/N=C(\Cc1ccncc1)C(F)F | 0.0 |
| O/N=C(/C(F)F)[C@H]1[C@@H]2C=CN=C[C@@H]21 | 35.3 |
| O=N[C@@]1(C(F)F)C[C@]12C=CN=CC2 | 54.6 |
| [OH2+][N-]/C(=C\c1ccncc1)C(F)F | 59.0 |
| O=N[C@@]1(C(F)F)C[C@@H]2C=CN=C[C@H]21 | 68.3 |